Lowest calculated barriers found (gas phase, electronic energies; reactants and products apart; from a machine-learned potential, ±4 kJ/mol)

reactant: COC(=O)/C=C\OC(F)(F)F.CS
product: COC(O)(/C=C\OC(F)(F)F)SC
barrier: 170 kJ/mol
reaction energy: 25 kJ/mol

reactant: COC(=O)/C=C\OC(F)(F)F.CS
product: CO/C(O)=C\C(OC(F)(F)F)SC
barrier: 202 kJ/mol
reaction energy: 3 kJ/mol

reactant: COC(=O)/C=C\OC(F)(F)F.CS
product: COC(O)(/C=C\OC(F)(F)F)CS
barrier: 328 kJ/mol
reaction energy: -3 kJ/mol

reactant: COC(=O)/C=C\P(C)C.CS
product: COC(=O)C(CP(C)C)SC
barrier: 188 kJ/mol
reaction energy: -101 kJ/mol

reactant: COC(=O)/C=C\P(C)C.CS
product: CO/C(O)=C/C(CS)P(C)C
barrier: 256 kJ/mol
reaction energy: 5 kJ/mol

reactant: COC(=O)/C=C/C(=O)OC.CS
product: COC(=O)/C=C/C(O)(OC)SC
barrier: 158 kJ/mol
reaction energy: 15 kJ/mol

reactant: COC(=O)/C=C/C(=O)OC.CS
product: COC(=O)CC(SC)C(=O)OC
barrier: 192 kJ/mol
reaction energy: -93 kJ/mol

reactant: COC(=O)/C=C/C(=O)OC.CS
product: COC(=O)C(/C=C(/O)OC)SC
barrier: 205 kJ/mol
reaction energy: 23 kJ/mol

reactant: COC(=O)/C=C/C(=O)OC.CS
product: COC(=O)C(/C=C(\O)OC)CS
barrier: 240 kJ/mol
reaction energy: 12 kJ/mol

reactant: COC(=O)/C=C/C(=O)OC.CS
product: COC(=O)CC(CS)C(=O)OC
barrier: 319 kJ/mol
reaction energy: -101 kJ/mol

reactant: COC(=O)/C=C/C(=O)OC.CS
product: CO.COC(=O)/C=C/C(=O)CS
barrier: 332 kJ/mol
reaction energy: 58 kJ/mol